Loss of water, calculated reaction energy and barrier (electronic energies, gas phase; products apart; closed-shell steps only; machine-learned potential, ±2 kJ/mol)

(reaction energy, barrier; kJ/mol)
CCC(O)CSN → C/C=C/CSN.O: 65, 318
C[C@@H]1C(=O)CN[C@@]1(C)O → CC1=NCC(=O)C1C.O: 34, 210
C/C(=C/O)C(N)(N)O → CC(C=O)=C(N)N.O: -10, 113
CC(=O)C(O)(P)C#N → CC(=O)C(=P)C#N.O: 31, 202
C=N/N=C(\C=C(O)O)C(=C)C → C=N/N=C(\C=C=O)C(=C)C.O: 89, 242
CC(C)(O)C(=S)COC=N → C=C(C)C(=S)COC=N.O: 61, 318